Isomers, calculated energies in eV (gas phase, no zero-point energy; best shapes found; from a machine-learned potential)

isomer,energy
CSCC(=O)F,0.00
CSC(=O)CF,0.35 ± 0.02
COC(=S)CF,0.98 ± 0.02
CS/C(O)=C\F,1.30 ± 0.02

isomer,energy
C[C@@H]1CS[C@@H](C(=O)CO)N1,0.00
C=CCSC(N)C(=O)CO,0.73 ± 0.03
C=CCS[C@@H](N)[C@]1(O)CO1,1.54 ± 0.03
C=CCS[C@@]1(CO)O[C@@H]1N,1.58 ± 0.03

isomer,energy
CSC(=O)Cc1ccc(F)cc1,0.00
CS/C(O)=C/c1ccc(F)cc1,0.71 ± 0.04
O=C1CC2=CC(CS1)C(F)=CC2,2.04 ± 0.04

isomer,energy
OPN1CN1O,0.00
ON1CN(O)P1,1.27 ± 0.02
[O-][NH+]1CN(O)P1,2.06 ± 0.02
O[N-]C[N+](O)=P,2.60 ± 0.09